Isomers by computed energy, kcal/mol (electronic energies, gas phase; best shapes found; from a machine-learned potential, ±0.5 kcal/mol)

C#C/C(F)=N\N(C)CBr ≈ CC=C=C(F)/N=N/CBr < C=C=C(F)[N-][N+](=C)CBr
0, 0, 21

---

N=C1CC(N=O)=C1N < C=C1C(=[NH2+])C(=N)N1[O-] < C=C(N=O)C(N)=C=N
0, 9, 15

---

C[C@H]1COC(=O)[C@@H]1O < CCCOC(=O)C=O < C[C@@H](C=O)[C@@H](O)C=O < C[C@H]1CO[C@]2(O)O[C@H]12 < CC(CO)C(O)=C=O < C=CCO/C(O)=C\O
0, 14, 21, 33, 42, 50

---

C=C/C(Br)=C/F < FC1CC=C1Br < FC1C/C1=C/Br < FCC1C=C1Br
0, 6, 22, 34